Isomers by computed energy, kJ/mol (gas phase, electronic energies; best shapes found)

isomer,energy
N#C/C=C(/C#N)SS,0
N#CC=C=C=NSS,184 ± 2
N#CC=C=C=[NH+]S[S-],249 ± 9
SS[N-]C1=C=CC#[N+]1,433 ± 9

isomer,energy
BC1(Cl)COC=C1Cl,0
BC1OCC(Cl)=C1Cl,11 ± 2
ClC1C[O+]2[BH-]3C2C31Cl,43 ± 2